Isomers, calculated energies in kcal/mol (electronic energies, gas phase; best shapes found)

O=C1OCCCN1S  0.0
C=CCN(S)C(=O)O  4.6 ± 0.6
O=CCCN(S)C=O  10.4 ± 0.6
O=COCC/C=N/S  14.6 ± 0.6
SOC1=NCCCO1  22.4 ± 0.6
C=CCO/C(O)=N/S  27.1 ± 0.6
CCCOC(=O)N=S  28.4 ± 2.1

C[C@H]1/C(=C\F)C(C)(C)O[C@H]1C  0.0
C=C(C)/C(=C/F)[C@H](C)[C@H](C)O  14.2 ± 0.8
CC1=C([C@H](C)[C@H](C)O)[C@H](F)C1  14.9 ± 0.8